Computed reactions, easiest found (gas phase, no zero-point energy; relative to separate molecules; products apart, ions in contact; closed-shell steps only)

reaction, barrier, reaction energy (kJ/mol)
C=C(NOC)C(C)(O)NO>>C=O.CC(=N)C(C)(O)NO  141 ± 3  -107 ± 3
C=C(NOC)C(C)(O)NO>>CO/N=C(/C)C(C)(O)NO  235 ± 3  -54 ± 3
C=C(NOC)C(C)(O)NO>>C=C(NOC)/C(C)=N\O.O  236 ± 3  23 ± 3
C=C(NOC)C(C)(O)NO>>C=C(NOC)C(O)(O)NC  321 ± 3  -131 ± 3
C=C(NOC)C(C)(O)NO>>C=C(NO)C(=C)NOC.O  327 ± 3  80 ± 3
CB1CSS1.N=CC1CO1>>CSSB(C)[C@@H]1O[C@H]1C=N  206 ± 3  -69 ± 3
CB1CSS1.N=CC1CO1>>CB1CSSC(C=N)CO1  209 ± 9  -249 ± 3
CC[C@@H](C[C@](C)(O)CN)SC>>CCC(C/C(C)=C/N)SC.O  312 ± 3  53 ± 3
CC[C@@H](C[C@](C)(O)CN)SC>>CC(=O)CN.CCC(C)SC  376 ± 3  48 ± 3
CC[C@@H](C[C@](C)(O)CN)SC>>C.CCC(/C=C(/O)CN)SC  486 ± 3  83 ± 3
C=C(C)[SiH](C#CC)CC>>C=C=C1[SiH](CC)C1(C)C  229 ± 3  123 ± 3
C=C(C)[SiH](C#CC)CC>>C=C=C=[SiH]CC.C=CC  303 ± 3  247 ± 3
C=C(C)[SiH](C#CC)CC>>CC[SiH]1C=C(C)C=C1C  361 ± 3  -95 ± 3
OCC([S-])Cl>>OCC=S.[Cl-]  15 ± 2  -10 ± 2
OCC([S-])Cl>>OC[C-](S)Cl  276 ± 2  170 ± 2
CC(C)=C=NN.N=C1CC1C=O>>CC(C)=C(NN)O/C=C1/CC1=N  143 ± 4  -29 ± 4
C#C/C(=C\C)SCNP>>C#CC(=S)CC.C=NP  180 ± 3  114 ± 3
C#C/C(=C\C)SCNP>>C=C=C=CC.PNC=S  200 ± 3  71 ± 3
C#C/C(=C\C)SCNP>>C#C/C(S)=C\C.C=NP  208 ± 3  117 ± 3
C#C/C(=C\C)SCNP>>C=C=C(C=C)SCNP  239 ± 3  12 ± 3
NNC(N)(O)/C(=C\F)NO>>O.[NH-]NC(=[NH2+])/C(=C\F)NO  167 ± 3  88 ± 3
NNC(N)(O)/C(=C\F)NO>>N=C(NN)/C(=C\F)NO.O  183 ± 3  17 ± 3
NNC(N)(O)/C(=C\F)NO>>N.N/N=C(O)\C(=C/F)NO  242 ± 3  28 ± 3
NNC(N)(O)/C(=C\F)NO>>N=O.NNC(N)(O)/C=C\F  370 ± 3  117 ± 9
BC(=C)C(C=C=C)CCOC>>C=C1BC(=C)C(CCOC)C1  87 ± 3  -157 ± 3
BC(=C)C(C=C=C)CCOC>>B[C@@]12CC(=C)[C@H]1[C@H]2CCOC  133 ± 4  -18 ± 3
BC(=C)C(C=C=C)CCOC>>B[C@@]1(C)[C@@H](C#C)[C@@H]1CCOC  288 ± 3  23 ± 3
[C-]#[N+]C/C(C)=C/N>>C=C(C)C=N.[C-]#[NH+]  169 ± 2  74 ± 2
[C-]#[N+]C/C(C)=C/N>>[C-]#[N+]CC(C)[C]N  268 ± 2  140 ± 2
[C-]#[N+]C/C(C)=C/N>>[C-]#[N+]CC(C)C=N  294 ± 2  -5 ± 2
C=C(N)CP.NN1C/C1=C/P>>N=C(CP)C[C@@H](P)[C@H]1CN1N  140 ± 3  -147 ± 3
C=C(N)CP.NN1C/C1=C/P>>C[C@@](N)(CP)[C@@H](P)C1=CN1N  213 ± 3  9 ± 3
ClC1=NCCC2SN12>>SC1CC=NC(Cl)=N1  154 ± 9  -64 ± 2
ClC1=NCCC2SN12>>ClC1=NC2CCN1S2  160 ± 9  -18 ± 2
ClC1=NCCC2SN12>>ClC1=NCCC=S=N1  219 ± 2  37 ± 2
ClC1=NCCC2SN12>>SN1C=CCN=C1Cl  220 ± 2  -15 ± 2
ClC1=NCCC2SN12>>C=CS/N=C(\Cl)N=C  236 ± 2  40 ± 2